Addition: 10 computed examples (electronic energies, gas phase; relative to the pair in contact; closed-shell steps only; machine-learned potential)

reaction energy in kcal/mol
- CCC1=CC(=O)C=CC1=O.C[S-] → CCC1=CC(=O)C(SC)C=C1[O-]: -1.5 ± 0.8
- C=CCC1=CC(=O)C=CC1=O.C[S-] → C=CCC1=C([O-])C=CC(=O)C1SC: -1.6 ± 0.9
- CC1=CC(=O)C=CC1=O.C[S-] → CSC1C=C([O-])C=C(C)C1=O: 2.2 ± 0.8
- O=C1C=CC(=O)C(Oc2ccccc2)=C1.[F-] → O=C1C=CC([O-])(F)C(Oc2ccccc2)=C1: -13.4 ± 1.1
- C[Si](C)(C)C1=CC(=O)C=CC1=O.O=N[O-] → C[Si](C)(C)C1=C([O-])C=CC(=O)C1ON=O: 6.2 ± 1.1
- CC#CC1=CC(=O)C=CC1=O.[Cl-] → CC(Cl)=C=C1C=C([O-])C=CC1=O: 5.4 ± 0.9
- C#CC1=CC(=O)C=CC1=O.[Cl-] → O=C1C=CC([O-])=CC1=C=CCl: 6.3 ± 0.8
- C=C[O-].COC1=CC(=O)C=CC1=O → C=COC1C(=O)C=CC([O-])=C1OC: 7.2 ± 0.5
- CC#CC1=CC(=O)C=CC1=O.[BH4-] → [BH3-][OH+]c1ccc([O-])c(C#CC)c1: -29.3 ± 0.8
- C[S-].NCC1=CC(=O)C=CC1=O → NCc1cc(OCS)ccc1[O-]: -1.1 ± 0.8